Lowest calculated barriers found (electronic energies, gas phase; reactants and products apart; closed-shell steps only)

Reactant: C=CC/C=C/C(C)=O.CNC
Product: C=CCC=C.CC(=O)N(C)C
Reaction energy: -10.6 ± 0.8 kcal/mol
Barrier: 63.0 ± 0.8 kcal/mol

Reactant: N#CCC(=O)/C=C\B(O)O
Product: N#CCC1(O)C=CB(O)O1
Reaction energy: -0.4 ± 0.7 kcal/mol
Barrier: 51.1 ± 0.7 kcal/mol

Reactant: N#CCC(=O)/C=C\B(O)O
Product: C=C=NC(C=C=O)B(O)O
Reaction energy: 36.6 ± 0.7 kcal/mol
Barrier: 59.6 ± 0.7 kcal/mol

Reactant: N#CCC(=O)/C=C\B(O)O
Product: N#C/C=C(O)\C=C/B(O)O
Reaction energy: 6.6 ± 0.7 kcal/mol
Barrier: 66.3 ± 0.7 kcal/mol

Reactant: N#CCC(=O)/C=C\B(O)O
Product: N#CCC(=O)CC1OB1O
Reaction energy: 34.5 ± 0.7 kcal/mol
Barrier: 78.8 ± 0.7 kcal/mol

Reactant: N#CCC(=O)/C=C\B(O)O
Product: N#CCC(O)=C=CB(O)O
Reaction energy: 24.8 ± 0.7 kcal/mol
Barrier: 79.4 ± 0.7 kcal/mol

Reactant: N#CCC(=O)/C=C\B(O)O
Product: N=C=CC(=O)/C=C\B(O)O
Reaction energy: 17.2 ± 0.7 kcal/mol
Barrier: 81.7 ± 0.7 kcal/mol

Reactant: N#CCC(=O)/C=C\B(O)O
Product: C=C=N.O=C=C=CB(O)O
Reaction energy: 72.1 ± 0.7 kcal/mol
Barrier: 88.2 ± 0.7 kcal/mol

Reactant: C=C/C=C/OC.CC(=O)/C=C/CCl
Product: CO[C@@H]1C=CC[C@H](CCl)[C@H]1C(C)=O
Reaction energy: -41.0 ± 0.9 kcal/mol
Barrier: 15.1 ± 0.9 kcal/mol

Reactant: C=C/C=C/OC.CC(=O)/C=C/CCl
Product: C=C/C(=C/OC)C(/C=C(/C)O)CCl
Reaction energy: -14.2 ± 0.9 kcal/mol
Barrier: 38.8 ± 0.9 kcal/mol

Reactant: C=C/C=C/OC.CC(=O)/C=C/CCl
Product: C=C(/C=C/CCl)OCC/C=C/OC
Reaction energy: -1.0 ± 0.9 kcal/mol
Barrier: 49.0 ± 0.9 kcal/mol

Reactant: C/C=C/C(=O)C[Si](C)(C)C
Product: C=C(/C=C/C)O[Si](C)(C)C
Reaction energy: -12.3 ± 0.7 kcal/mol
Barrier: 31.1 ± 0.7 kcal/mol

Reactant: C/C=C/C(=O)C[Si](C)(C)C
Product: C/C=C/C(O)=C/[Si](C)(C)C
Reaction energy: 9.6 ± 0.7 kcal/mol
Barrier: 60.5 ± 0.7 kcal/mol

Reactant: C/C=C/C(=O)C[Si](C)(C)C
Product: CCC1C[Si](C)(C)CC1=O
Reaction energy: -8.8 ± 0.7 kcal/mol
Barrier: 74.7 ± 2.1 kcal/mol

Reactant: C/C=C/C(=O)C[Si](C)(C)C
Product: C.C/C=C/C(=O)C=[Si](C)C
Reaction energy: 44.5 ± 0.7 kcal/mol
Barrier: 80.9 ± 0.7 kcal/mol

Reactant: C/C=C/C(=O)C[Si](C)(C)C
Product: C/C=C/C(C)=O.C=[Si](C)C
Reaction energy: 54.8 ± 0.7 kcal/mol
Barrier: 92.1 ± 0.8 kcal/mol

Reactant: C/C=C/C(=O)C[Si](C)(C)C
Product: C/C=C/C[Si](C)(C)C.[C-]#[O+]
Reaction energy: 10.3 ± 0.7 kcal/mol
Barrier: 115.2 ± 2.1 kcal/mol